Lowest calculated barriers found (electronic energies, gas phase; relative to separate molecules; products apart, ions in contact; closed-shell steps only; machine-learned potential)

reaction, barrier, reaction energy (eV)
O=CC(/C=C\c1ccc(F)cc1)CO>>C=O.O=C/C=C/Cc1ccc(F)cc1,1.99 ± 0.04,+0.78 ± 0.04
O=CC(/C=C\c1ccc(F)cc1)CO>>O=C[C@H]1CO[C@H](c2ccc(F)cc2)C1,3.36 ± 0.04,-0.33 ± 0.04
C=CCN(O)CCCON=C>>C=C/C=N\CCCON=C.O,2.57 ± 0.03,-1.17 ± 0.03
C=CCN(O)CCCON=C>>C=CC/N=C\CCON=C.O,2.64 ± 0.03,-0.95 ± 0.03
C=CCN(O)CCCON=C>>C=CCN(O)CC=C.C=NO,3.04 ± 0.03,+0.67 ± 0.03
COCOCC(N)=O.Cl>>COCOCC(N)(O)Cl,0.54 ± 0.03,+0.07 ± 0.03
COCOCC(N)=O.Cl>>COCOCC(=O)Cl.N,0.91 ± 0.03,+0.52 ± 0.03
COCOCC(N)=O.Cl>>NC(=O)COCOCCl.[H][H],2.99 ± 0.03,+0.69 ± 0.03
COCOCc1ccc(OC)cc1>>C=C1C=CC(OC)=CC1.COC=O,2.68 ± 0.02,+0.80 ± 0.02
COCOCc1ccc(OC)cc1>>COC.COc1ccc(C=O)cc1,3.35 ± 0.02,+0.32 ± 0.02
COCOCc1ccc(OC)cc1>>COC1=C[C@H]2COCOC[C@@H]2C=C1,4.99 ± 0.03,+0.72 ± 0.02
N[C@H]1[C@@H]2O[C@@H](O)[C@H]12>>NC(C=O)/C=C/O,1.52 ± 0.02,-1.12 ± 0.02
N[C@H]1[C@@H]2O[C@@H](O)[C@H]12>>N[C@H]1[C@H](O)[C@@H]1C=O,1.62 ± 0.02,-0.94 ± 0.02
N[C@H]1[C@@H]2O[C@@H](O)[C@H]12>>NC1C=C1.O=CO,2.63 ± 0.02,+0.47 ± 0.02
N[C@H]1[C@@H]2O[C@@H](O)[C@H]12>>N[C@@H]1C[C@H]1OC=O,3.29 ± 0.09,-1.20 ± 0.02
N[C@H]1[C@@H]2O[C@@H](O)[C@H]12>>N=C[C@H]1C[C@H](O)O1,3.37 ± 0.02,-0.82 ± 0.02
COCOC[N+](=O)[O-]>>COCOCON=O,2.23 ± 0.02,+0.05 ± 0.02
COCOC[N+](=O)[O-]>>C=O.COCON=O,2.50 ± 0.02,+0.64 ± 0.02
COCOC[N+](=O)[O-]>>COCO/C=[N+](\[O-])O,2.88 ± 0.02,+0.73 ± 0.02
COCOC[N+](=O)[O-]>>C[O-].O=[N+]1COCO1,4.22 ± 0.09,+3.37 ± 0.09
COCOC[Si](C)(C)C>>CC[Si](C)(C)OCOC,3.11 ± 0.03,-1.50 ± 0.03
COCOC[Si](C)(C)C>>COC.C[Si](C)(C)C=O,3.34 ± 0.03,+0.77 ± 0.03
COCOC[Si](C)(C)C>>C=O.COC[Si](C)(C)C,3.43 ± 0.03,+0.76 ± 0.03
COCOC[Si](C)(C)C>>C[SiH](C)C.[CH2-]/[O+]=C/OC,3.69 ± 0.03,+3.74 ± 0.03
COCOC[Si](C)(C)C>>C.C[Si](C)(C)COC=O,3.97 ± 0.09,-0.70 ± 0.03
COCOC[Si](C)(C)C>>CCOCO[Si](C)(C)C,4.08 ± 0.03,-1.66 ± 0.03
COCOC[Si](C)(C)C>>COC=O.C[Si](C)(C)C,4.11 ± 0.03,-0.75 ± 0.03
COCOC[Si](C)(C)C>>C.C=[Si](C)COCOC,4.43 ± 0.03,+2.34 ± 0.03
CO.COCOCOC(F)(F)F>>C.OCOCOC(F)(F)F.[CH]O,4.27 ± 0.04,+2.68 ± 0.04